Loss of formaldehyde, calculated barrier (gas phase, electronic energies; relative to separate molecules; closed-shell steps only)

(barrier; kJ/mol)
CC(S)OCO.O=C1CPCN1 | C=O.CC(O)S.O=C1CPCN1 | 153 ± 4
[O-]CC(Br)c1cccs1 | C=O.[S-]/C=C\C=C=CBr | 154 ± 3
CCC(=O)C1=NOCSCS1 | C=O.CCC(=O)C1=NSCS1 | 188 ± 9
COC(CN)N1CO1 | C=O.CO/C=N\CN | 200 ± 2
NC(O)OCO | C=O.NC(O)O | 211 ± 2
CCOC(=O)C(C)(Cl)CO | C=O.CCO/C(O)=C(/C)Cl | 212 ± 3
CN/C(Br)=C(/S)COC | C=C(S)C(Br)NC.C=O | 214 ± 3
C[C@@H](O)[C@@]1(O)N[Si@@]1(C)CO | C/[Si-]=[NH+]/[C@H](O)[C@@H](C)O.C=O | 230 ± 3
CN=C=C=C(OC)OC | C/N=C/C#COC.C=O | 248 ± 3
CN=C=C=C(OC)OC | C/N=C\C#COC.C=O | 252 ± 3
C=C/C(=C/Br)OC | C=O.CC=C=CBr | 267 ± 2
C=C(OC)C(C)OCC | C=CC(C)OCC.C=O | 355 ± 2
CC[C@@H]1CCB[C@H]1CCO | C=O.CC[C@@H]1CCB[C@H]1C | 387 ± 3
CCOC(=O)C(C)(Cl)CO | C=O.CCOC(=O)C(C)Cl | 415 ± 3
CCC(=O)CC(Cl)CO | C=O.CCC(=O)CCCl | 422 ± 3